Lowest calculated barriers found (electronic energies, gas phase; reactants and products apart; closed-shell steps only; machine-learned potential)

CCc1cooc1=O.SC1NCS1
* CCC1=COO[C@]1(O)S[C@H]1NCS1, reaction energy +5.7 ± 0.9 kcal/mol, Ea = 36.2 ± 0.9 kcal/mol

---

C=C(OC)C1(CO)C(C)=C1N
* C=C(OC)/C(CO)=C(/C)[C]N, reaction energy +6.8 ± 0.8 kcal/mol, Ea = 27.6 ± 0.8 kcal/mol
* CO/C(C)=C(/CO)C(C)=C=N, reaction energy -16.9 ± 0.8 kcal/mol, Ea = 40.9 ± 0.8 kcal/mol

---

N#C[C@H]1CC(=O)[C@@H](N)O1
* N#CC(O)CC(=O)C=N, reaction energy +5.8 ± 0.6 kcal/mol, Ea = 50.5 ± 0.6 kcal/mol
* N#CC(=O)CC(=O)CN, reaction energy +4.2 ± 0.6 kcal/mol, Ea = 58.1 ± 0.7 kcal/mol
* N#CC(O)/C=C(/[O-])C=[NH2+], reaction energy +31.4 ± 0.6 kcal/mol, Ea = 68.0 ± 0.6 kcal/mol
* N=C1N[C@H]2O[C@@H]1CC2=O, reaction energy +0.7 ± 0.6 kcal/mol, Ea = 75.9 ± 0.6 kcal/mol
* N#C[C@H]1C=C(O)[C@@H](N)O1, reaction energy +5.2 ± 0.6 kcal/mol, Ea = 78.6 ± 0.7 kcal/mol
* N#CC(C[C]O)OC=N, reaction energy +60.8 ± 0.6 kcal/mol, Ea = 81.1 ± 0.6 kcal/mol

---

C/N=C1\OC(Cl)=CS1.C1=NN2ON2S1
* C=N[C@]1([C@@H]2NN3ON3S2)OC(Cl)=CS1, reaction energy -9.7 ± 1.0 kcal/mol, Ea = 42.0 ± 1.0 kcal/mol

---

N[C@H]1OC2=CCNC(=O)[Si@]21N
* N[Si]1(C=[NH2+])C(=O)NCC=C1[O-], reaction energy +12.6 ± 0.8 kcal/mol, Ea = 16.5 ± 0.8 kcal/mol

---

BC(C)/C=N/N.O=c1o[nH]nc1Cl
* C[C@H](BN1NOC(=O)[C@@H]1Cl)/C=N/N, reaction energy -50.1 ± 0.9 kcal/mol, Ea = 13.2 ± 0.9 kcal/mol
* BC(C)/C=N/Nc1n[nH]oc1=O.Cl, reaction energy -13.7 ± 0.9 kcal/mol, Ea = 24.9 ± 0.9 kcal/mol
* B[C@H](C)/C=N/N[C@@]1(Cl)NNOC1=O, reaction energy -10.1 ± 0.9 kcal/mol, Ea = 58.4 ± 2.2 kcal/mol

---

N[C@]1(O)CO[C@H]1CCO
* N.O=C1COC1CCO, reaction energy +9.6 ± 0.6 kcal/mol, Ea = 40.5 ± 0.6 kcal/mol
* N=C1COC1CCO.O, reaction energy +15.6 ± 0.6 kcal/mol, Ea = 60.4 ± 0.7 kcal/mol
* NC(=O)COCCCO, reaction energy -24.5 ± 0.6 kcal/mol, Ea = 63.4 ± 0.7 kcal/mol
* C=O.N/C(O)=C/CCO, reaction energy +10.8 ± 0.6 kcal/mol, Ea = 70.9 ± 2.1 kcal/mol
* NC(O)(/C=C\CO)CO, reaction energy -6.3 ± 0.6 kcal/mol, Ea = 75.0 ± 0.6 kcal/mol

---

C=C(N)C(C)F.C=C1PC1O
* C=C1[C@H](O)P1[C@@](C)(N)[C@@H](C)F, reaction energy -21.5 ± 0.8 kcal/mol, Ea = 30.5 ± 0.8 kcal/mol
* C[C@H](F)C(=N)CC[C@@H]1P[C@@H]1O, reaction energy -35.4 ± 0.8 kcal/mol, Ea = 31.6 ± 0.8 kcal/mol
* C[C@H](F)[C@]1(N)CC/C(=C/O)P1, reaction energy -54.2 ± 0.8 kcal/mol, Ea = 32.5 ± 0.8 kcal/mol
* C[C@H](F)[C@H](N)CCC1=[PH]=C1O, reaction energy -19.4 ± 0.8 kcal/mol, Ea = 37.6 ± 0.8 kcal/mol